Calculated reaction energies (gas phase, no zero-point energy; products apart; ±0.03 eV)

Reactant: CCC(S)C(C)=C(N)N
Product: CC[C@@H](S)[C@@H](C)C(=N)N
Reaction energy: -0.34 eV

Reactant: CCC(S)C(C)=C(N)N
Product: CC[C@@H](S)[C@H](C)C(=N)N
Reaction energy: -0.33 eV

Reactant: CCC(S)C(C)=C(N)N
Product: C/C(=C\S)C(=N)N.CC
Reaction energy: 0.48 eV

Reactant: CCC(S)C(C)=C(N)N
Product: C/C(=C\S)C(N)N.C=C
Reaction energy: 1.42 eV